Calculated reactions (gas phase, no zero-point energy; relative to separate molecules; closed-shell steps only)

C/[CH:1]=C/C=[O:2].[SiH4:3]>>C[CH2:1]/C=C\[O:2][SiH3:3]
broken Si3–H4; formed C1–H4, O2–Si3
Ea = 27 ± 1 kcal/mol

C/C=C/[CH:1]=[O:2].[SiH4:3]>>C/C=C/[CH2:1][O:2][SiH3:3]
broken Si3–H4; formed C1–H4, O2–Si3
Ea = 37 ± 1 kcal/mol

C/[CH:1]=C/C=[O:2].[SiH4:3]>>C[CH:1](/C=C\[OH:2])[SiH3:3]
broken Si3–H4; formed C1–Si3, O2–H4
Ea = 38 ± 1 kcal/mol

C/[CH:1]=[CH:2]/C=O.[SiH4:3]>>C[CH2:1][CH:2](C=O)[SiH3:3]
broken Si3–H4; formed C1–H4, C2–Si3
Ea = 45 ± 1 kcal/mol

---

CC/[CH:1]=C\C=C/C#[N:2]>>CC[CH:1]1C=CC=C=[N:2]1
formed C1–N2
Ea = 57 ± 1 kcal/mol

C[CH2:3]/[CH:2]=[CH:1]\C=C/C#N>>C[C@@H:3]1[C@@H:1](/C=C\C#N)[CH2:2]1
broken C3–H4; formed C1–C3, C2–H4
Ea = 66 ± 1 kcal/mol

---

C[C@H](ON)[C@H]1[N:2]([CH2:1]C)[CH2:3]1>>C[C@H](ON)[C@@H](/[N:2]=[CH:1]/C)[CH3:3]
broken C1–H4, N2–C3; formed C3–H4
Ea = 69 ± 2 kcal/mol